Computed reactions, easiest found (gas phase, no zero-point energy; reactants and products apart; machine-learned potential)

**C#CC=C=NC.C/C=N/NCF**

| product | barrier (kcal/mol) | reaction energy (kcal/mol) | kind |
|---|---|---|---|
| C#C/C=C(/[N-]C)[NH+](CF)/N=C/C | 21 ± 1 | 6 ± 1 | addition |


**CC1=C(Cl)N=CCCC1O**

| product | barrier (kcal/mol) | reaction energy (kcal/mol) | kind |
|---|---|---|---|
| CC1=C(O)CCCN=C1Cl | 29 ± 1 | -8 ± 1 | [1,5] hydrogen shift |
| C[C@H]1C(Cl)=NC=CC[C@@H]1O | 35 ± 1 | -4 ± 1 | [1,5] hydrogen shift |
| CC1=CCCC(O)N=C1Cl | 40 ± 1 | -7 ± 1 | [1,5] shift of a group |
| CC1=C(Cl)N=CCC=C1.O | 63 ± 1 | 3 ± 1 | loss of water |
| C=C1C(Cl)=NCCCC1O | 65 ± 2 | 0 ± 1 | [1,5] hydrogen shift |
| C[C@]12O[C@H]1CCC=N[C@@H]2Cl | 72 ± 1 | 12 ± 1 |  |